Easiest reactions found, calculated (gas phase, electronic energies; reactants and products apart; from a machine-learned potential)

reaction, barrier, reaction energy (kcal/mol)
CCCC#CS.N/C=C(/F)S>>CCCC(=C=S)[C@@H](N)[C@@H](F)S,12.7 ± 0.8,-34.9 ± 0.8
CCCC#CS.N/C=C(/F)S>>CCC/C=C(\S)C(N)C(F)=S,19.2 ± 0.8,-44.5 ± 0.8
CCCC#CS.N/C=C(/F)S>>CCCC(=C=S)C(F)(S)CN,26.4 ± 0.8,-35.9 ± 0.8
C=C=N/C(=C\CC)SN>>C=C/N=C(\C=C\C)SN,31.1 ± 0.7,-12.4 ± 0.6
C=C=N/C(=C\CC)SN>>CCC1C[C]N=C1SN,51.2 ± 0.6,+29.4 ± 2.1
C=C=N/C(=C\CC)SN>>C#C/N=C(\CCC)SN,55.1 ± 0.6,+3.4 ± 0.6
C=C=N/C(=C\CC)SN>>C#C[N-]/C(=C\CC)[SH+]N,57.3 ± 0.7,+55.0 ± 0.6
C=C=N/C(=C\CC)SN>>C=C1N=C(SN)CC1C,70.0 ± 0.6,-33.8 ± 0.6
C=C=N/C(=C\CC)SN>>C=C=N[C@@]1(SN)C[C@H]1C,70.0 ± 0.6,+6.9 ± 0.6
C#CC(=C=N)[C@@H](S)[C@H](C)C=C>>C#CC(=C=N)C=S.C/C=C\C,39.3 ± 0.8,+17.4 ± 0.8
C#CC(=C=N)[C@@H](S)[C@H](C)C=C>>C#C[C@]12C(=N)C[C@H]1[C@@H](C)[C@@H]2S,41.2 ± 2.2,-4.1 ± 0.8
C#CC(=C=N)[C@@H](S)[C@H](C)C=C>>C=C=C(C#N)[C@@H](S)[C@H](C)C=C,58.0 ± 0.8,-24.8 ± 0.8
C=CC(OC)C(=C)OC>>C=C(/C=C/C)OC.C=O,46.0 ± 0.4,+3.8 ± 0.4
C=CC(OC)C(=C)OC>>CO[C@@H]1[C@@H]2CC[C@]12OC,61.5 ± 0.4,+14.5 ± 0.4
C=CC(OC)C(=C)OC>>C=CC(OC)C(=O)CC,76.3 ± 0.4,-20.9 ± 0.4
C=CC(OC)C(=C)OC>>C=C=C(C=C)OC.CO,84.8 ± 0.4,+27.8 ± 0.4